Calculated reaction path (gas phase, electronic energies; machine-learned potential, ±0.7 kcal/mol)

CCC(C)(O)CN=C=O → CCC1(C)CN=C(O)O1

Reactant (Å):
C -0.931 -0.607 2.123
C -0.365 0.525 1.278
C 0.072 0.107 -0.128
C -1.068 -0.488 -0.937
O 1.161 -0.813 -0.054
C 0.657 1.335 -0.820
N 1.184 1.055 -2.134
C 1.930 0.191 -2.530
O 2.633 -0.573 -3.066
H -1.131 -0.260 3.135
H -0.221 -1.431 2.197
H -1.864 -0.992 1.716
H -1.102 1.326 1.190
H 0.510 0.944 1.778
H -1.909 0.203 -0.984
H -1.420 -1.414 -0.482
H -0.738 -0.707 -1.950
H 0.815 -1.697 0.075
H 1.452 1.742 -0.193
H -0.116 2.093 -0.923

Transition state (Å), 52.3 kcal/mol above it:
C -0.664 -0.780 2.070
C -0.248 0.471 1.309
C -0.035 0.263 -0.176
C -1.212 -0.361 -0.898
O 1.151 -0.571 -0.368
C 0.463 1.545 -0.901
N 1.313 1.096 -2.004
C 1.676 -0.075 -1.735
O 2.163 -1.155 -2.166
H -0.712 -0.576 3.138
H 0.056 -1.583 1.916
H -1.645 -1.136 1.758
H -1.004 1.252 1.423
H 0.681 0.865 1.722
H -2.103 0.245 -0.737
H -1.408 -1.366 -0.532
H -1.017 -0.407 -1.970
H 1.447 -1.491 -1.056
H 1.025 2.182 -0.213
H -0.379 2.118 -1.287

Product (Å), at 1.2 kcal/mol:
C -0.556 -0.713 2.119
C -0.166 0.497 1.284
C -0.169 0.263 -0.216
C -1.494 -0.234 -0.757
O 0.834 -0.757 -0.521
C 0.355 1.482 -1.013
N 1.408 0.968 -1.886
C 1.586 -0.226 -1.513
O 2.492 -1.060 -2.018
H -0.467 -0.488 3.180
H 0.096 -1.557 1.898
H -1.583 -1.020 1.932
H -0.843 1.331 1.485
H 0.835 0.830 1.562
H -2.282 0.482 -0.522
H -1.757 -1.198 -0.330
H -1.434 -0.338 -1.841
H 2.365 -1.916 -1.600
H 0.765 2.248 -0.351
H -0.438 1.939 -1.603

Changing bonds at start, saddle and product (Å; atoms numbered as listed): O5–H18 0.96, 1.19, 2.20; O5–C8 2.78, 1.55, 1.35; O9–H18 3.80, 1.36, 0.96


CCC1=CC[C@@](O)([C@@H](C)F)C1 → C=C(CC)CCC(=O)C(C)F

Reactant (Å):
C 0.257 3.544 -1.131
C -0.536 2.539 -0.311
C 0.073 1.176 -0.244
C 1.239 0.761 -0.752
C 1.521 -0.678 -0.408
C 0.133 -1.202 0.005
O -0.544 -1.733 -1.129
C 0.192 -2.305 1.042
C -1.140 -2.947 1.340
F 1.069 -3.292 0.593
C -0.601 0.054 0.510
H 1.260 3.674 -0.728
H 0.351 3.214 -2.165
H -0.235 4.515 -1.129
H -1.550 2.446 -0.711
H -0.662 2.909 0.711
H 1.928 1.381 -1.306
H 2.231 -0.752 0.420
H 1.921 -1.273 -1.228
H -0.463 -1.087 -1.836
H 0.637 -1.892 1.950
H -1.567 -3.357 0.429
H -1.827 -2.210 1.751
H -1.008 -3.743 2.069
H -1.671 -0.023 0.309
H -0.475 0.194 1.588

Transition state (Å), 67.4 kcal/mol above it:
C -0.084 3.258 -1.440
C -0.681 2.356 -0.370
C 0.161 1.194 0.033
C 1.216 0.680 -0.767
C 1.699 -0.632 -0.153
C 0.289 -1.251 0.005
O -0.270 -1.360 -1.157
C 0.085 -2.402 0.971
C -1.342 -2.879 1.048
F 0.881 -3.455 0.515
C -0.288 0.211 0.960
H 0.863 3.683 -1.110
H 0.093 2.711 -2.365
H -0.761 4.080 -1.661
H -1.632 1.933 -0.717
H -0.929 2.929 0.525
H 1.838 1.322 -1.377
H 2.235 -0.499 0.788
H 2.293 -1.217 -0.848
H 0.392 0.060 -1.456
H 0.478 -2.136 1.955
H -1.696 -3.116 0.049
H -1.977 -2.102 1.470
H -1.400 -3.762 1.682
H -1.325 0.277 1.280
H 0.397 0.030 1.784

Product (Å), at 8.5 kcal/mol:
C 0.397 3.652 -1.231
C -0.654 2.802 -0.518
C -0.082 1.561 0.114
C 0.495 0.556 -0.850
C 0.901 -0.774 -0.247
C -0.281 -1.626 0.142
O -1.413 -1.397 -0.216
C -0.025 -2.845 1.020
C -0.632 -4.100 0.442
F 1.345 -3.028 1.187
C -0.096 1.398 1.438
H 1.197 3.926 -0.543
H 0.841 3.122 -2.073
H -0.048 4.568 -1.616
H -1.425 2.507 -1.234
H -1.144 3.398 0.251
H 1.366 1.001 -1.338
H 1.560 -0.656 0.613
H 1.479 -1.363 -0.964
H -0.241 0.383 -1.638
H -0.439 -2.628 2.007
H -0.156 -4.341 -0.507
H -1.694 -3.940 0.273
H -0.495 -4.932 1.128
H -0.525 2.152 2.083
H 0.308 0.519 1.922

Bond lengths, start to saddle to product (Å; atoms in order): C6–C11 1.54, 1.84, 3.29; O7–H20 0.96, 1.59, 2.56; C4–H20 2.74, 1.24, 1.09


CON=C=C(Cl)C1=CC1 → COC(Cl)(C#N)C1=CC1 ([1,3] shift of a group)

Reactant (Å):
C 3.018 2.081 0.318
O 1.977 1.227 0.785
N 0.863 1.413 -0.051
C -0.125 0.740 0.251
C -1.264 0.095 0.392
Cl -2.504 0.782 1.391
C -1.537 -1.171 -0.225
C -1.204 -2.135 -1.030
C -2.523 -2.297 -0.315
H 3.859 1.880 0.973
H 2.721 3.124 0.397
H 3.276 1.842 -0.711
H -0.509 -2.567 -1.724
H -2.597 -2.999 0.509
H -3.447 -2.145 -0.863

Transition state (Å), 14.9 kcal/mol above it:
C 3.141 1.879 0.529
O 2.092 1.062 0.933
N 0.647 1.592 -0.385
C -0.300 0.959 -0.078
C -1.397 0.203 0.251
Cl -2.533 0.863 1.350
C -1.624 -1.066 -0.298
C -1.245 -2.054 -1.076
C -2.542 -2.250 -0.344
H 3.965 1.630 1.209
H 2.914 2.940 0.641
H 3.466 1.667 -0.491
H -0.530 -2.468 -1.760
H -2.572 -2.921 0.508
H -3.475 -2.169 -0.892

Product (Å), at -54.2 kcal/mol:
C 1.333 1.165 1.724
O 0.649 0.098 1.066
N 1.439 1.724 -1.812
C 0.770 1.182 -1.042
C -0.056 0.449 -0.057
Cl -1.449 1.558 0.354
C -0.625 -0.765 -0.666
C -0.793 -1.506 -1.710
C -1.497 -1.960 -0.448
H 1.866 0.702 2.547
H 0.619 1.895 2.103
H 2.039 1.646 1.048
H -0.622 -1.695 -2.752
H -1.099 -2.803 0.106
H -2.569 -1.820 -0.366

Changing bonds at start, saddle and product (Å; atoms numbered as listed): O2–N3 1.41, 2.03, 3.40; O2–C5 3.45, 3.66, 1.37